Easiest calculated reactions found for CC(=O)OCOC(F)(F)F, by partner (gas phase, electronic energies; reactants and products apart; closed-shell steps only; ±0.8 kcal/mol)

barrier and reaction energy in kcal/mol
hydrogen chloride → CC(O)(Cl)OCOC(F)(F)F   25   6
hydrazine → CC(=O)NN.OCOC(F)(F)F   35   -7
hydrogen fluoride → CC(O)(F)OCOC(F)(F)F   37   1
pyrrole → C[C@]1(OCOC(F)(F)F)O[C@H]2C=C[C@@H]1N2   43   29
acetic acid → CC(=O)OC(C)=O.OCOC(F)(F)F   46   11
phosphine → CC(O)(P)OCOC(F)(F)F   57   5